Loss of methanethiol: 6 computed examples (electronic energies, gas phase; closed-shell steps only; ±0.03 eV)

(barrier; eV)
C[SiH2]OC(O)SC>>CS.C[SiH2]OC=O  1.73
CSC(N)OC=O>>CS.N=COC=O  2.51
CCN(SC)N(C)C>>C/C=N/N(C)C.CS  1.80
CSC(C)(C)CC(C)N>>CC(C)=CC(C)N.CS  2.95
CSC(C)(C)CC(C)N>>C=C(C)CC(C)N.CS  2.80
CC(=O)C(C)(CS)NO>>C=C(NO)C(C)=O.CS  3.90